Ring opening, calculated (gas phase, electronic energies; closed-shell steps only; from a machine-learned potential)

(barrier, reaction energy; kcal/mol)
N#CSC1NC(O)=C1F | N#CS/C=C(\F)C(=N)O | 23 ± 1 | -32 ± 1
C#CC1=CCOC=C1C(=C)C | C#C/C(C=C)=C(/C=O)C(=C)C | 24 ± 1 | 4 ± 1
C=C(BS)C1(P(N)Cl)NO1 | C=C(BS)C(N[O-])=P(=[NH2+])Cl | 36 ± 2 | -12 ± 1
CC1(O)C=C(OC=O)O1 | C/C(O)=C\C(=O)OC=O | 10 ± 1 | -31 ± 1
FC1=CN2ON12 | Fc1cnon1 | 26 ± 2 | -90 ± 1
C=CC1=NCCC=C1OC | C=C/C(N=C)=C(/C=C)OC | 68 ± 2 | 23 ± 1